Easiest reactions found, calculated (electronic energies, gas phase; relative to separate molecules; products apart, ions in contact; closed-shell steps only; from a machine-learned potential)

**CS(=O)CC(=O)O.[CH2-][S+](C)C**
* CS(=O)CC(=O)[O-].C[S+](C)C, reaction energy -25.3 ± 0.8 kcal/mol   barrier -11.3 ± 0.8 kcal/mol  (hydrogen transfer between molecules)
**CCC1=COCCC1/C=C\O**
* CC[C@]12COCC[C@H]1[C@H]2C=O, reaction energy 4.9 ± 0.4 kcal/mol   barrier 43.2 ± 0.5 kcal/mol
* CC[C@H]1[C@@H]2OC=C[C@H]1CCO2, reaction energy -11.6 ± 0.5 kcal/mol   barrier 57.1 ± 0.4 kcal/mol
* C[C@H]1C2=COCC[C@H]2C[C@H]1O, reaction energy -11.4 ± 0.4 kcal/mol   barrier 108.1 ± 0.6 kcal/mol
* CCO/C=C(\C=C=CO)CC, reaction energy 34.8 ± 0.5 kcal/mol   barrier 133.3 ± 0.4 kcal/mol
**C[C@H]1CSC[C@@H](S)C1**
* CC1CC=CSC1.S, reaction energy 20.1 ± 0.6 kcal/mol   barrier 71.8 ± 0.6 kcal/mol  (loss of hydrogen sulfide)
* CC1C=CCSC1.S, reaction energy 23.0 ± 0.6 kcal/mol   barrier 75.5 ± 0.6 kcal/mol  (loss of hydrogen sulfide)
* C[C@@H](S)C[C@@H](C)C=S, reaction energy 21.0 ± 0.6 kcal/mol   barrier 82.0 ± 2.1 kcal/mol
* C=C(S)CC(C)CS, reaction energy 20.2 ± 0.6 kcal/mol   barrier 82.9 ± 0.6 kcal/mol
* C=C(C)CC(S)CS, reaction energy 20.6 ± 0.6 kcal/mol   barrier 83.6 ± 2.1 kcal/mol
* CC(C)CSCC=S, reaction energy 20.9 ± 0.6 kcal/mol   barrier 87.2 ± 0.6 kcal/mol
* [CH2-][SH+]CC(C)CC=S, reaction energy 80.2 ± 0.6 kcal/mol   barrier 88.3 ± 0.6 kcal/mol
* CSCC(C)CC=S, reaction energy 22.9 ± 0.6 kcal/mol   barrier 88.8 ± 0.6 kcal/mol